Lowest calculated barriers found (electronic energies, gas phase; reactants and products apart; closed-shell steps only)

product, barrier, reaction energy (kcal/mol)

# CC#C[C@@H]1COCC[Si@@H]1O
CC=C=CCOCC[SiH]=O	45.0 ± 0.7	38.3 ± 0.7
C=C(C#CC)[SiH](O)CCO	66.3 ± 0.7	6.7 ± 0.7
C=COCC(C#CC)[SiH2]O	69.5 ± 0.7	24.7 ± 0.7
CC#CC(COCC)[SiH]=O	74.2 ± 0.7	40.3 ± 0.7
C=C=C=CCOCC[SiH2]O	86.9 ± 0.7	41.2 ± 0.7

# C=C/C=C1/CN1.C=C1O[C@@H]2C[C@H]12
C=C[C@H](C1=NC1)[C@]1(C)O[C@@H]2C[C@@H]21	31.5 ± 0.8	-26.9 ± 0.8

# C=C(C#CCO)CC
C=C.C=C=C=CCO	65.0 ± 0.4	37.0 ± 0.4
CCC(C)=C=C=CO	68.0 ± 0.3	2.9 ± 0.3
CCC(C)=C=C1CO1	71.7 ± 0.3	20.4 ± 0.3
CC1(C#CCO)CC1	78.4 ± 2.0	7.4 ± 0.3
C=C(/C=C1\CO1)CC	79.5 ± 0.3	4.7 ± 0.3
C#CC(=C)CC.C=O	82.1 ± 0.3	20.0 ± 0.3
C=C=C=C(CC)CO	86.2 ± 0.3	7.3 ± 0.3

# CC1=CSN(C)NC1
C=C(C)C=S.CN=N	35.8 ± 0.6	18.3 ± 0.6
CNN/C=C(/C)C=S	40.4 ± 0.6	-4.5 ± 0.6
C/N=N/CC(C)C=S	44.0 ± 0.6	1.7 ± 0.6
C/N=N\CC(C)C=S	50.9 ± 0.6	9.3 ± 0.6